Lowest calculated barriers found (electronic energies, gas phase; relative to separate molecules; products apart, ions in contact; closed-shell steps only)

Start: CC(C)(C)C[SiH2]O

| product | barrier (kJ/mol) | reaction energy (kJ/mol) |
|---|---|---|
| CC(C)(C)C.O=[SiH2] | 279 ± 2 | 177 ± 2 |
| CC1(C)C[SiH2]C1.O | 330 ± 2 | 194 ± 2 |
| CC(C)(C)/C=[SiH]/O.[H][H] | 348 ± 2 | 232 ± 2 |
| C.CC(C)=C[SiH2]O | 426 ± 2 | 74 ± 2 |
| C1O[SiH2]1.CC(C)C | 436 ± 2 | 238 ± 2 |
| C=C(C)C.C[SiH2]O | 436 ± 2 | 80 ± 2 |

* * *

Start: CNC1=CSC1.CNN=C1CC1

| product | barrier (kJ/mol) | reaction energy (kJ/mol) |
|---|---|---|
| C/N=C1\C=[S+]C1.CN[N-]C1CC1 | 116 ± 9 | 64 ± 9 |

* * *

Start: C=C[C@]1(N)N2C[C@@]21C

| product | barrier (kJ/mol) | reaction energy (kJ/mol) |
|---|---|---|
| C/C=C(/N)C1(C)C=N1 | 147 ± 2 | -29 ± 2 |
| C=CC(=N)C1(C)CN1 | 161 ± 9 | -74 ± 2 |
| C=C/C(N)=N/C(=C)C | 184 ± 2 | -155 ± 2 |
| CC12CC=C(N)N1C2 | 216 ± 2 | -131 ± 2 |
| C=C[C-](N)[N+]1=C(C)C1 | 225 ± 3 | 114 ± 2 |
| C=CC1(N)NCC1=C | 280 ± 2 | -48 ± 2 |

* * *

Start: C=C(CNOC)CC(N)S

| product | barrier (kJ/mol) | reaction energy (kJ/mol) |
|---|---|---|
| C=C(CNOC)CC([NH3+])[S-] | 122 ± 3 | 70 ± 3 |
| C=C(CC=N)CNOC.S | 174 ± 3 | 69 ± 3 |
| CONC[C@]1(C)C[C@H](N)S1 | 240 ± 9 | -30 ± 3 |
| C=C(C=N)CC(N)S.CO | 249 ± 3 | -98 ± 3 |

* * *

Start: C=C(F)P(C)ON/C(C)=C/C

| product | barrier (kJ/mol) | reaction energy (kJ/mol) |
|---|---|---|
| C=C(F)P(C)O/N=C(\C)CC | 226 ± 3 | -58 ± 3 |

* * *

Start: CC(C)C1=CCC=C(N)B1N

| product | barrier (kJ/mol) | reaction energy (kJ/mol) |
|---|---|---|
| CC(C)C1=[B-](N)C(=[NH2+])C=CC1 | 177 ± 3 | 116 ± 3 |
| CC(C)C1=CCCC(=N)B1N | 291 ± 3 | 14 ± 3 |

* * *

Start: C=C1CCOC(C)C1=O

| product | barrier (kJ/mol) | reaction energy (kJ/mol) |
|---|---|---|
| C=CC(=C)C(=O)C(C)O | 307 ± 2 | 39 ± 2 |
| C=CC(=O)C(=C)CCO | 307 ± 2 | 53 ± 2 |
| C=C1CCOC(C)=C1O | 308 ± 2 | 15 ± 2 |
| C=C(CC=O)/C(O)=C\C | 312 ± 2 | 45 ± 2 |

* * *

Start: CCC1(Br)C=CCC1

| product | barrier (kJ/mol) | reaction energy (kJ/mol) |
|---|---|---|
| Br.CCC1=CC=CC1 | 127 ± 2 | 77 ± 2 |
| Br.CCC1=CCC=C1 | 147 ± 2 | 76 ± 2 |
| CCC1=CC(Br)CC1 | 152 ± 2 | -5 ± 2 |
| BrC1=CCCC1.C=C | 279 ± 2 | 129 ± 2 |